Computed reactions and their energies (gas phase, electronic energies; reactants and products apart; closed-shell steps only)

Reactions of NCC1=NON=NC1

| product | reaction energy (kcal/mol) |
|---|---|
| C=C(CN)N=O.N#N | -41.4 ± 2.1 |
| C=NN=O.N#CCN | 3.8 ± 0.6 |

Reactions of N=NC1=CC1

| product | reaction energy (kcal/mol) |
|---|---|
| C=C[C]N=N | -20.4 ± 0.4 |
| C=C=C.N#N | -76.1 ± 0.4 |
| C1=CCNN=1 | 6.9 ± 0.3 |
| NN=C1C=C1 | -2.6 ± 0.4 |

Reactions of CC1=C=C(C)[C@H](C)[C@H](F)O1

| product | reaction energy (kcal/mol) |
|---|---|
| C/C=C\F.CC#CC(C)=O | 4.8 ± 0.7 |
| C=C[C@H](F)O[C@@H](C)C#CC | -0.3 ± 0.7 |
| CC#C[C@H](C)[C@H](C)C(=O)F | -35.1 ± 0.7 |
| CC1=C[C@@]2(C)C[C@@H]1[C@H](F)O2 | -44.6 ± 0.7 |

Reactions of N=C1OOON=CC1O

| product | reaction energy (kcal/mol) |
|---|---|
| N=C(O[O-])C(O)C=[N+]=O | 6.7 ± 2.1 |

Reactions of [BH3-][O+]=S(=O)(Cl)COc1ccccc1

| product | reaction energy (kcal/mol) |
|---|---|
| BO[SH](=O)(Cl)COc1ccccc1 | -0.4 ± 0.9 |
| BOS(=O)COc1ccccc1.Cl | -35.0 ± 0.9 |
| O=S1(=[O+][BH2-]Cl)COC2=CC=CCC21 | -24.6 ± 0.9 |

Reactions of C/C=C(\NC)C(C)OC

| product | reaction energy (kcal/mol) |
|---|---|
| C/C=C(/CC)NC.C=O | 13.0 ± 0.6 |
| CC=C=NC.C[CH-][OH+]C | 115.6 ± 0.6 |

Reactions of C/C([O-])=C\C(=O)Cc1ccco1

| product | reaction energy (kcal/mol) |
|---|---|
| CC(=O)[C@H]1C(=O)CC2=C[CH-][C@@H]1O2 | 53.8 ± 0.5 |

Reactions of CC[C@]1(C)OC[C@]1(F)C=O

| product | reaction energy (kcal/mol) |
|---|---|
| C/C=C(/C)OC/C(F)=C\O | 10.1 ± 0.7 |
| C=C(F)C=O.CCC(C)=O | 1.6 ± 0.7 |
| C=O.CC/C(C)=C(/F)C=O | 12.1 ± 0.7 |
| C=C(CC)OC/C(F)=C/O | 6.6 ± 0.7 |
| C=C(CC)C(F)(C=O)CO | -3.5 ± 0.7 |
| CCC1(C)OCC1=C=O.F | 16.3 ± 0.7 |

Reactions of SC1=COCCO1

| product | reaction energy (kcal/mol) |
|---|---|
| OCCOC=C=S | 23.2 ± 0.5 |
| S=C1COCCO1 | -5.4 ± 0.5 |

Reactions of CC#CCSS.CO/C(C)=N/N

| product | reaction energy (kcal/mol) |
|---|---|
| COC(C)(N=N)/C(C)=C/CSS | -20.4 ± 0.8 |
| C.CC#CCSS/C(=N\N)OC | -0.4 ± 0.8 |

Reactions of C/[O+]=C(/C=C/CC#N)OC(C)=O

| product | reaction energy (kcal/mol) |
|---|---|
| COC(=O)C(/C=C\C#N)C(C)=[OH+] | 5.0 ± 0.8 |
| COC(=C=CCC#N)OC(C)=[OH+] | 31.4 ± 0.8 |
| C=C(O)OC(/C=C/CC#N)=[O+]\C | 19.1 ± 0.8 |

Reactions of O[C@]12NC[C@H]1N2

| product | reaction energy (kcal/mol) |
|---|---|
| OC1=[NH+][CH-]CN1 | 11.7 ± 0.4 |
| NCC1NC1=O | -16.5 ± 0.4 |
| NCC1N=C1O | -7.5 ± 0.4 |
| NC1CN=C1O | -26.0 ± 0.4 |